Calculated barriers (gas phase, electronic energies; machine-learned potential)

Start: CN1C=C(N)CO1

| product | barrier (kJ/mol) | kind |
|---|---|---|
| C/N=C/C1(N)CO1 | 133 ± 9 | [1,3] shift of a group |
| C/N=C\C(=[NH2+])C[O-] | 144 ± 2 | ring opening |

* * *

Start: COC1=C(C)[NH+]2[BH-](C)C12C

| product | barrier (kJ/mol) | kind |
|---|---|---|
| CB/C(C)=C(/OC)C(C)=N | 73 ± 3 |  |
| CBN1C(C)=C(OC)C1C | 210 ± 3 |  |
| CBNC1(C)C(C)=C1OC | 274 ± 9 |  |